Lowest calculated barriers found (gas phase, no zero-point energy; products apart; ±3 kJ/mol)

From C/C=C(\C)N(CC)CS
- CC/C(C)=[N+](/CC)C[S-]: barrier 90 kJ/mol, ΔE 53 kJ/mol  ([1,5] hydrogen shift)
- C/C=C(\C)[NH+](CC)C[S-]: barrier 131 kJ/mol, ΔE 81 kJ/mol  ([1,3] hydrogen shift)
- C=C.CC/C(C)=N/CS: barrier 239 kJ/mol, ΔE 69 kJ/mol  (loss of ethylene)
- CCN1CS[C@@H](C)[C@@H]1C: barrier 255 kJ/mol, ΔE -67 kJ/mol